Lowest calculated barriers found (gas phase, electronic energies; products apart; machine-learned potential, ±0.6 kcal/mol)

{"reactant": "C=NCC1=C(O)NC1C", "reactions_kcal_mol": [{"product": "C=NC/C(=C\\C)C(=N)O", "barrier": 32.8, "reaction_energy": -22.3, "type": "ring opening"}, {"product": "C#N.C=C1[C@@H](C)N[C@@H]1O", "barrier": 51.3, "reaction_energy": 3.9, "type": "loss of hydrogen cyanide"}, {"product": "C=NCC(=C=O)C(C)N", "barrier": 53.3, "reaction_energy": -10.8}, {"product": "C=NCC#CO.CC=N", "barrier": 93.0, "reaction_energy": 40.1, "type": "retro-[2+2] cycloaddition"}]}